[1,3] shift of a group, calculated (electronic energies, gas phase; closed-shell steps only)

(barrier; kcal/mol)
N/C=N\CSCON → C=NC(N)SCON: 56.2 ± 0.6
C/N=C1/[C@H](O)[C@@H]1C(=S)C#N → C/N=C1\SC(C#N)=CC1O: 5.7 ± 0.7
N#CC([SiH3])Br → [SiH3]C=C=NBr: 56.1 ± 2.0
O=C1C[B-]1(S)[N+]1=CSCS1 → O=C1CB(S)N2SCSC12: 17.1 ± 0.7
COCC(C#[O+])P(C)C → C[O+](CC=C=O)P(C)C: 33.2 ± 0.6
C=C(OCF)C(C)OC → COC(C)C(=O)CCF: 78.9 ± 0.6